Calculated start, saddle point and product (electronic energies, gas phase; ±0.7 kcal/mol)

CC(=O)NCC(C)ON=O → CC(=O)CNC(C)=O.N=O

20
reactant, positions in Å
C -0.6 1.4 1.1
C -1.3 0.5 0.2
C -0.4 -0.1 -0.9
O -2.4 1.2 -0.4
N -3.5 0.2 -0.7
O -4.4 0.8 -1.2
N 0.6 -0.9 -0.5
C 1.9 -0.5 -0.3
C 2.9 -1.5 0.2
O 2.2 0.7 -0.4
H -1.3 1.8 1.9
H 0.2 1.0 1.5
H -0.3 2.3 0.5
H -1.7 -0.4 0.8
H 0.0 0.8 -1.5
H -1.1 -0.6 -1.6
H 0.4 -1.9 -0.3
H 2.5 -2.5 0.2
H 3.7 -1.5 -0.5
H 3.2 -1.2 1.2

20
transition state, 40.3 kcal/mol above the reactant
C -0.5 1.4 1.3
C -1.3 0.9 0.1
C -0.5 0.2 -1.1
O -2.4 1.5 -0.3
N -3.2 -0.2 0.2
O -3.5 -0.9 -0.7
N 0.5 -0.7 -0.6
C 1.8 -0.4 -0.4
C 2.7 -1.5 -0.1
O 2.1 0.8 -0.5
H -1.2 1.7 2.0
H 0.2 0.7 1.7
H 0.1 2.3 0.9
H -1.9 -0.2 0.6
H -0.0 1.0 -1.6
H -1.2 -0.2 -1.7
H 0.2 -1.7 -0.6
H 2.2 -2.5 -0.1
H 3.6 -1.5 -0.7
H 3.1 -1.3 1.0

20
product, 1.9 kcal/mol relative to the reactant
C -0.2 1.3 1.4
C -1.2 1.1 0.2
C -0.6 0.6 -1.1
O -2.4 1.4 0.3
N -3.3 -1.3 0.8
O -2.2 -1.5 0.6
N 0.4 -0.5 -0.8
C 1.7 -0.2 -0.8
C 2.6 -1.4 -0.5
O 2.2 0.9 -1.1
H -0.7 2.0 2.1
H -0.0 0.4 1.8
H 0.7 1.8 1.0
H -3.4 -0.2 0.7
H -0.1 1.4 -1.6
H -1.4 0.2 -1.7
H 0.1 -1.4 -0.6
H 2.1 -2.3 -0.6
H 3.4 -1.4 -1.2
H 3.0 -1.2 0.5

Bond lengths, start to saddle to product (Å; atoms in order): C2–H14 1.09, 1.35, 2.68; O4–N5 1.41, 2.00, 2.92; N5–H14 2.36, 1.39, 1.05


CNC(/N=C\C#N)ON → C=N.N#CC/N=C/ON

17
reactant, positions in Å
C 1.0 1.1 1.2
N 0.9 -0.3 0.9
C -0.1 -0.6 -0.2
N -1.4 -0.4 0.3
C -2.1 0.6 0.0
C -1.6 1.7 -0.9
N -1.3 2.6 -1.6
O -0.0 -1.9 -0.6
N 1.2 -2.0 -1.3
H 1.8 1.2 2.0
H 1.4 1.6 0.3
H 0.1 1.6 1.5
H 0.6 -0.8 1.7
H 0.1 0.1 -1.0
H -3.1 0.8 0.5
H 1.9 -2.4 -0.7
H 1.0 -2.8 -1.9

17
transition state, 37.5 kcal/mol above the reactant
C 0.9 1.1 1.2
N 0.8 -0.2 0.9
C -0.1 -0.6 -0.3
N -1.3 -0.4 0.3
C -1.6 0.9 0.4
C -1.5 1.8 -0.8
N -1.3 2.4 -1.7
O 0.1 -2.0 -0.6
N 1.3 -2.1 -1.3
H 1.1 1.3 2.2
H 1.2 1.7 0.4
H -0.7 1.4 1.1
H 0.6 -0.9 1.7
H 0.2 -0.0 -1.1
H -2.5 1.1 0.9
H 1.9 -2.7 -0.7
H 1.1 -2.7 -2.1

17
product, 7.2 kcal/mol relative to the reactant
C 2.6 0.5 1.3
N 2.2 -0.7 1.0
C -0.8 -0.6 -0.5
N -1.7 -0.3 0.3
C -2.4 1.0 0.3
C -1.9 1.9 -0.7
N -1.5 2.7 -1.5
O -0.2 -1.7 -0.5
N 0.9 -1.7 -1.4
H 2.3 1.1 2.2
H 3.2 1.1 0.6
H -2.4 1.4 1.2
H 1.6 -1.0 1.8
H -0.5 0.1 -1.3
H -3.5 0.8 0.0
H 1.7 -1.6 -0.8
H 0.9 -2.7 -1.7

Changing bonds at start, saddle and product (Å; atoms numbered as listed): C1–H12 1.10, 1.62, 5.07; N2–C3 1.43, 1.52, 3.42; C5–H12 2.85, 1.24, 1.09